Computed reactant, transition state and product (electronic energies, gas phase; machine-learned potential, ±0.03 eV)

OC1=N[C@@H]2OC[C@H]12 → OC1=CCOC=N1 (ring opening)

12
reactant, positions in Å
O 0.2 2.3 -0.4
C 0.2 1.1 0.1
N 1.2 0.5 0.7
C 0.4 -0.7 0.9
O 0.6 -1.7 -0.1
C -0.5 -1.1 -0.9
C -0.8 -0.0 0.1
H 1.0 2.7 -0.3
H 0.4 -1.1 1.9
H -0.2 -0.8 -1.9
H -1.3 -1.8 -1.0
H -1.8 0.2 0.5

12
transition state, 1.16 eV above the reactant
O -0.0 2.3 0.0
C 0.1 1.0 0.1
N 1.3 0.4 0.4
C 0.7 -0.7 0.8
O 0.5 -1.8 0.0
C -0.5 -1.2 -0.9
C -0.9 0.1 -0.2
H 0.8 2.7 0.3
H 0.8 -0.9 1.9
H -0.0 -1.0 -1.8
H -1.3 -1.9 -0.9
H -2.0 0.4 -0.2

12
product, -1.33 eV relative to the reactant
O -0.3 2.4 0.3
C -0.1 1.0 0.1
N 1.1 0.5 0.7
C 1.1 -0.7 0.8
O 0.3 -1.6 0.3
C -0.6 -1.2 -0.7
C -1.0 0.3 -0.6
H 0.5 2.7 0.8
H 1.9 -1.2 1.3
H -0.1 -1.4 -1.7
H -1.5 -1.8 -0.7
H -1.9 0.7 -1.0

Bond lengths, start to saddle to product (Å; atoms in order): C4–C7 1.55, 2.12, 2.69


CONC(C)(F)C(=O)OC → CO/N=C(/C)C(=O)OC.F (loss of hydrogen fluoride)

20
reactant, positions in Å
C -1.9 -1.7 -0.2
O -1.5 -0.9 0.8
N -1.4 0.4 0.3
C -0.1 1.0 0.8
C 0.1 2.3 0.2
F -0.2 1.1 2.2
C 1.0 0.0 0.5
O 1.8 -0.3 1.3
O 1.0 -0.4 -0.8
C 2.1 -1.2 -1.1
H -2.0 -2.7 0.2
H -2.9 -1.4 -0.6
H -1.2 -1.7 -1.1
H -2.1 1.0 0.7
H 0.2 2.2 -0.9
H 1.0 2.8 0.6
H -0.8 3.0 0.4
H 1.9 -1.5 -2.2
H 2.0 -2.1 -0.5
H 3.0 -0.7 -1.0

20
transition state, 2.22 eV above the reactant
C -2.2 -1.6 -0.4
O -1.4 -1.0 0.6
N -1.3 0.4 0.3
C -0.1 0.9 0.4
C 0.1 2.4 0.1
F -0.9 1.5 2.3
C 1.1 -0.0 0.4
O 1.8 -0.1 1.3
O 1.2 -0.6 -0.8
C 2.3 -1.5 -0.9
H -2.2 -2.6 -0.2
H -3.2 -1.2 -0.4
H -1.7 -1.4 -1.4
H -1.7 1.0 1.2
H 0.5 2.4 -0.9
H 0.9 2.7 0.8
H -0.8 2.9 0.2
H 2.3 -1.8 -1.9
H 2.2 -2.3 -0.2
H 3.2 -1.0 -0.7

20
product, -0.26 eV relative to the reactant
C -2.4 -1.5 0.3
O -1.1 -1.0 0.3
N -1.0 0.3 0.3
C 0.2 0.8 0.2
C 0.4 2.3 0.2
F -3.2 1.9 0.5
C 1.4 -0.1 0.2
O 2.1 -0.3 1.1
O 1.5 -0.7 -1.0
C 2.7 -1.6 -1.1
H -2.4 -2.5 0.4
H -3.0 -1.0 1.1
H -2.9 -1.2 -0.7
H -2.4 1.3 0.4
H 0.9 2.6 -0.7
H 1.1 2.5 1.1
H -0.5 2.8 0.3
H 2.6 -1.9 -2.1
H 2.6 -2.4 -0.4
H 3.6 -1.0 -0.9

Changing bonds at start, saddle and product (Å; atoms numbered as listed): N3–H14 1.02, 1.10, 1.73; C4–F6 1.38, 2.09, 3.55; F6–H14 2.43, 1.50, 0.94